[1,3] hydrogen shift, calculated reaction energy (gas phase, no zero-point energy; closed-shell steps only; machine-learned potential, ±0.6 kcal/mol)

reaction energy in kcal/mol
C=C=C(O)N(N)CON | C=CC(=O)N(N)CON | -38.8
Oc1ccnc(O)n1 | O=c1nc(O)cc[nH]1 | 0.0
CSCCSN(C)C(N)=O | CSCCSN(C)C(=N)O | +18.0
Nc1ccncn1 | N=c1ccnc[nH]1 | +12.2
S=C1COC/C1=C\S | S=CC1COCC1=S | +7.0
CC(=O)Cc1ncccn1 | C/C(O)=C\c1ncccn1 | +6.7
O=C(CCl)N1CSC1 | O/C(=C/Cl)N1CSC1 | +23.9
CN(N)C(N)C(C)(N)N | CN(N)[C-](N)C(C)(N)[NH3+] | +62.2
N#C/C(Cl)=C\C=O | N#CC(Cl)=C=CO | +23.8
OC1=COC(=S)C1(O)F | O=C1COC(=S)C1(O)F | -7.1
CC(=O)SC(=O)S/C(O)=C/O | C=C(O)SC(=O)S/C(O)=C/O | +16.1
FCc1ncccn1 | F/C=C1\N=CC=CN1 | +27.1
CC(=O)OC1CC=N1 | C=C(O)OC1CC=N1 | +25.0
C/C=C/C(=O)C(=O)Br | CC=C=C(O)C(=O)Br | +19.0
C/C=C/C(C)C(=O)F | C/C=C/C(C)=C(/O)F | +18.0